Loss of acetaldehyde, calculated (gas phase, no zero-point energy; products apart, ions in contact; closed-shell steps only; ±3 kJ/mol)

(barrier, reaction energy; kJ/mol)
C=C(F)C(CS)OCC>>C/C(F)=C/CS.CC=O  204  6
CCC(C)(P)SC(C)=O>>CC=O.CCC1(C)PS1  280  48
C=C=CC[NH2+]C(C)=O>>C=C=CC=[NH2+].CC=O  168  -8
BC(=C)C(C)(S)OC=C>>BC(=C)C(C)=S.CC=O  150  11
CC(O)C1(N)CCC1>>CC=O.NC1CCC1  389  78
C=C(F)C(CS)OCC>>C/C(F)=C\CS.CC=O  215  12
C=COC(=O)C(S)C=C>>C=CC1SC1=O.CC=O  193  86
C[C@@H](O)[C@](C)(Cl)C(N)=C=O>>C/C(Cl)=C(/N)C=O.CC=O  173  14
C=COCNO>>C=NO.CC=O  140  -15
CC(=O)N(O)C1CC1>>CC=O.ON=C1CC1  378  167
C/N=C(/O)[C@@]1([C@H](C)O)NO1>>CC=O.CN/C(O)=C1\NO1  228  188
C[C@@H](O)[C@](C)(Cl)C(N)=C=O>>CC(Cl)C(N)=C=O.CC=O  381  69